Calculated reaction path (gas phase, electronic energies; ±0.6 kcal/mol)

CC(=O)/C=C(/[O-])CCN → C=C(O)/C=C(/[O-])CCN ([1,3] hydrogen shift)

Start (Å)
C -1.66 -1.93 1.40
C -0.94 -0.90 0.54
O -1.21 0.31 0.80
C -0.06 -1.40 -0.43
C 0.69 -0.66 -1.38
O 1.45 -1.19 -2.22
C 0.57 0.86 -1.37
C 1.28 1.47 -0.16
N 0.62 2.72 0.23
H -2.74 -1.80 1.28
H -1.40 -2.96 1.15
H -1.43 -1.75 2.45
H 0.06 -2.48 -0.49
H -0.48 1.12 -1.29
H 0.98 1.24 -2.30
H 1.28 0.74 0.65
H 2.32 1.69 -0.42
H 1.09 3.10 1.04
H -0.30 2.43 0.55

Saddle point (Å), 56 kcal/mol above the start
C -1.71 -2.09 1.31
C -0.85 -1.21 0.48
O -1.28 0.02 0.78
C 0.13 -1.54 -0.43
C 0.84 -0.65 -1.32
O 1.71 -1.06 -2.09
C 0.51 0.83 -1.29
C 1.17 1.51 -0.10
N 0.48 2.78 0.19
H -2.12 -0.63 1.33
H -1.99 -3.05 0.88
H -1.26 -2.23 2.30
H 0.41 -2.58 -0.50
H -0.57 0.95 -1.18
H 0.84 1.27 -2.22
H 1.15 0.83 0.75
H 2.21 1.73 -0.34
H 0.91 3.22 1.00
H -0.46 2.53 0.48

Product (Å), 29 kcal/mol from the start
C -1.50 -2.51 1.21
C -0.91 -1.47 0.56
O -1.29 -0.18 0.94
C 0.07 -1.58 -0.46
C 0.69 -0.61 -1.27
O 1.59 -0.88 -2.10
C 0.31 0.87 -1.16
C 1.18 1.55 -0.11
N 0.79 2.97 0.03
H -2.00 -0.30 1.57
H -1.27 -3.53 0.95
H -2.19 -2.33 2.03
H 0.42 -2.59 -0.63
H -0.73 1.00 -0.89
H 0.50 1.32 -2.13
H 1.09 1.00 0.83
H 2.22 1.51 -0.43
H 1.32 3.39 0.78
H -0.18 3.00 0.33

Bond lengths, start to saddle to product (Å; atoms in order): C1-H10 1.09, 1.52, 2.29; O3-H10 2.65, 1.20, 0.96


C=NC#CC(F)C1(C)CC1 → CN=C=C=C(F)C1(C)CC1 ([1,5] hydrogen shift)

Start (Å)
C -1.77 1.00 3.88
N -0.63 0.81 3.32
C -0.59 0.16 2.15
C -0.43 -0.42 1.10
C -0.26 -1.13 -0.16
F -1.52 -1.46 -0.68
C 0.50 -0.37 -1.22
C 0.70 -1.15 -2.49
C 1.59 0.56 -0.77
C 0.30 1.11 -1.31
H -1.79 1.53 4.82
H -2.70 0.64 3.45
H 0.24 -2.08 0.03
H -0.25 -1.43 -2.93
H 1.26 -0.56 -3.21
H 1.27 -2.06 -2.30
H 2.47 0.60 -1.40
H 1.77 0.67 0.28
H 0.30 1.55 -2.30
H -0.37 1.58 -0.60

Saddle point (Å), 70 kcal/mol above the start
C -0.92 -0.68 2.69
N -0.61 0.60 3.08
C -0.96 1.38 2.12
C -0.81 1.43 0.87
C -0.66 0.22 0.16
F -1.84 -0.45 -0.10
C 0.31 -0.00 -0.94
C 0.48 -1.44 -1.36
C 1.49 0.92 -0.98
C 0.40 1.08 -1.99
H -0.46 -1.46 3.28
H -1.90 -0.91 2.28
H -0.36 -0.56 1.36
H -0.45 -1.86 -1.74
H 1.23 -1.51 -2.15
H 0.82 -2.05 -0.52
H 2.43 0.49 -1.30
H 1.56 1.67 -0.20
H 0.58 0.75 -3.01
H -0.26 1.93 -1.89

Product (Å), -2 kcal/mol from the start
C -1.24 -0.40 4.12
N -0.33 0.04 3.07
C -0.51 -0.25 1.89
C -0.68 -0.53 0.66
C -0.59 -0.63 -0.65
F -1.51 -1.36 -1.32
C 0.40 -0.02 -1.55
C 0.89 -0.89 -2.68
C 1.33 1.00 -0.96
C 0.20 1.46 -1.83
H -1.59 0.47 4.67
H -2.09 -0.96 3.74
H -0.68 -1.03 4.82
H 0.07 -1.20 -3.32
H 1.62 -0.34 -3.28
H 1.38 -1.79 -2.29
H 2.33 1.03 -1.37
H 1.26 1.19 0.10
H 0.42 1.80 -2.83
H -0.63 1.95 -1.35

Bond lengths, start to saddle to product (Å; atoms in order): C5-H13 1.09, 1.46, 5.48; C1-H13 5.33, 1.45, 1.09


BrC1=NCOCC1 → C=NC(=C)Br.C=O (retro-[4+2] cycloaddition)

Start (Å)
Br -2.50 1.41 1.35
C -0.89 0.62 0.68
N 0.04 0.40 1.48
C 1.27 -0.16 0.95
O 1.42 -0.10 -0.45
C 0.26 -0.60 -1.09
C -0.91 0.31 -0.79
H 1.32 -1.20 1.30
H 2.10 0.40 1.37
H 0.05 -1.62 -0.73
H 0.47 -0.65 -2.15
H -0.83 1.25 -1.34
H -1.86 -0.15 -1.06

Saddle point (Å), 56 kcal/mol above the start
Br -2.04 -0.08 -2.28
C -0.55 0.24 -1.15
N 0.53 -0.49 -1.42
C 1.56 -0.34 -0.63
O 0.85 -0.82 1.22
C -0.39 -0.59 1.29
C -0.76 0.99 -0.00
H 2.35 -1.08 -0.70
H 1.81 0.61 -0.17
H -1.10 -1.30 0.87
H -0.76 0.03 2.11
H 0.08 1.48 0.46
H -1.74 1.43 0.16

Product (Å), 37 kcal/mol from the start
Br -2.09 0.52 -2.57
C -0.81 0.56 -1.18
N 0.04 -0.56 -1.19
C 1.28 -0.33 -1.12
O 0.90 -0.41 2.04
C 0.03 -1.24 2.00
C -0.80 1.52 -0.26
H 1.97 -1.17 -1.05
H 1.69 0.68 -1.12
H -0.47 -1.50 1.05
H -0.30 -1.78 2.90
H -0.07 1.48 0.54
H -1.53 2.32 -0.28

Changing bonds at start, saddle and product (Å; atoms numbered as listed): C4-O5 1.41, 2.04, 3.19; C6-C7 1.52, 2.08, 3.66